Isomers by computed energy, kJ/mol (gas phase, no zero-point energy; best shapes found; machine-learned potential)

| isomer | energy |
|---|---|
| C=CC[C@H](Br)[C@@H](O)/C=N/N | 0 |
| C=CCC(Br)/C(O)=C/NN | 30 ± 3 |
| C=CC/C(Br)=C\C(O)NN | 44 ± 3 |
| C=CC[C@H](Br)[C@H]1O[C@@H]1NN | 85 ± 3 |
| C=CC[C@H](Br)[C@H]1O[C-]1N[NH3+] | 369 ± 3 |

| isomer | energy |
|---|---|
| CCC(C)(O)CC=O | 0 |
| CC1(O)CCOCC1 | 0 |
| CC1(CO)CCOC1 | 30 ± 1 |
| CCOCCC(C)=O | 30 ± 1 |
| C=CC(C)(O)CCO | 54 ± 1 |

| isomer | energy |
|---|---|
| O=NO/C=C/C(F)F | 0 |
| O=[N+]([O-])/C=C/C(F)F | 12 ± 2 |
| [O-]/[N+](O)=C/C=C(F)F | 52 ± 2 |
| [O-][N+](O)=C=CC(F)F | 171 ± 2 |

| isomer | energy |
|---|---|
| C[C@H]1CNCS[C@@]1(C)F | 0 |
| CC1(C)[C@H](N)S[C@@]1(C)F | 18 ± 3 |
| C=C(C)C(C)(F)SCN | 59 ± 3 |
| C=C(C)C(C)(F)[NH2+]C[S-] | 176 ± 3 |